Computed reactions and their energies (electronic energies, gas phase; products apart; machine-learned potential, ±2 kJ/mol)

# COC1CSC=N1
1. C1=NCSC1.C=O; ΔE +73 kJ/mol  (loss of formaldehyde)
2. [C-]#[N+]C(CS)OC; ΔE +102 kJ/mol
3. C#N.COC1CS1; ΔE +120 kJ/mol  (loss of hydrogen cyanide)
4. CO/C(C)=N/C=S; ΔE +10 kJ/mol
5. COC1N=CCS1; ΔE +19 kJ/mol  ([1,3] shift of a group)